Isomers by computed energy, kcal/mol (electronic energies, gas phase; best shapes found; ±0.6 kcal/mol)

CC(O)/C(Cl)=N/CCl < C=NC(Cl)(Cl)C(C)O < C[C@@H]1O[C@]1(Cl)NCCl
0, 8, 18

C=NC(O)NCC/C=N/C < C=N[C@@H](O)N1CC[C@@H]1NC < C=NC([O-])[NH+]1CCC1NC
0, 9, 27

CC1=NCOC1SCO < C=NC(C)C(=O)SCO < C=N/C(C)=C(\O)SCO < C=NC(C)(C=O)SCO < C[C-]1[NH+]=COC1SCO
0, 1, 10, 15, 44

C=C([O-])OCC(C)(O)O < CC(=O)OCC(C)([O-])O < CC(=O)O[CH-]C(C)(O)O < [CH2-]C(O)(O)COC(C)=O
0, 2, 30, 35

CB(C)CC(C)NO < C[BH-]1C(C)C(C)[NH+]1O < CB[C@@H](C)[C@H](C)NO
0, 4, 14

CC([O-])(O)CC#N < CC(O)(O)[CH-]C#N < [CH2-]C(O)(O)CC#N
0, 11, 33